Calculated reactions, lowest barriers found (gas phase, electronic energies; relative to the pair in contact; products in contact; closed-shell steps only; machine-learned potential)

{
  "reactant": "CC(=O)[O-].N=CCC(F)(F)F",
  "reactions_ev": [
    {
      "product": "CC(=O)O.[NH-]/C=C/C(F)(F)F",
      "barrier": 0.3,
      "reaction_energy": 0.21,
      "error": 0.03,
      "type": "hydrogen transfer between molecules"
    },
    {
      "product": "C=C([O-])OC(N)CC(F)(F)F",
      "barrier": 1.68,
      "reaction_energy": 0.59,
      "error": 0.03,
      "type": "addition"
    },
    {
      "product": "CC(=O)OCC=N.F[C-](F)F",
      "barrier": 2.56,
      "reaction_energy": 2.11,
      "error": 0.03,
      "type": "substitution at carbon"
    }
  ]
}

{
  "reactant": "C=[NH2+].N=CCC(F)F",
  "reactions_ev": [
    {
      "product": "C=N.[NH2+]=CCC(F)F",
      "barrier": 0.02,
      "reaction_energy": -0.07,
      "error": 0.02,
      "type": "hydrogen transfer between molecules"
    }
  ]
}

{
  "reactant": "CC(=N)OC(F)(F)F.[Br-]",
  "reactions_ev": [
    {
      "product": "Br.CC#N.[O-]C(F)(F)F",
      "barrier": 0.89,
      "reaction_energy": 0.28,
      "error": 0.03,
      "type": "loss of hydrogen bromide"
    },
    {
      "product": "CC(=N)OC(F)(F)Br.[F-]",
      "barrier": 3.13,
      "reaction_energy": 2.36,
      "error": 0.03,
      "type": "substitution at carbon"
    }
  ]
}

{
  "reactant": "N=CCOc1ccccc1.[Br-]",
  "reactions_ev": [
    {
      "product": "N=CCBr.[O-]c1ccccc1",
      "barrier": 1.54,
      "reaction_energy": 0.99,
      "error": 0.04,
      "type": "substitution at carbon"
    },
    {
      "product": "Brc1ccccc1.N=CC[O-]",
      "barrier": 2.74,
      "reaction_energy": 2.11,
      "error": 0.04,
      "type": "substitution at carbon"
    }
  ]
}

{
  "reactant": "N=CCF.[Cl-]",
  "reactions_ev": [
    {
      "product": "N=CCCl.[F-]",
      "barrier": 1.38,
      "reaction_energy": 1.07,
      "error": 0.02,
      "type": "substitution at carbon"
    },
    {
      "product": "C=C=N.F.[Cl-]",
      "barrier": 3.08,
      "reaction_energy": -0.23,
      "error": 0.02,
      "type": "loss of hydrogen fluoride"
    }
  ]
}

{
  "reactant": "C=C(C)CC=N.[Cl-]",
  "reactions_ev": [
    {
      "product": "C=C(C)Cl.C=C[NH-]",
      "barrier": 3.11,
      "reaction_energy": 2.4,
      "error": 0.02,
      "type": "substitution at carbon"
    }
  ]
}